Computed reactions, easiest found (electronic energies, gas phase; reactants and products apart; ±3 kJ/mol)

Reactions of C=[O+][O-].[N-]=[N+]=NC(=O)Cc1ccccc1

| product | reaction energy (kJ/mol) | barrier (kJ/mol) | kind |
|---|---|---|---|
| [N-]=[N+]=NC(=O)CC1=C[C@@H]2OOC[C@@H]2C=C1 | -135 | 29 | [3+2] cycloaddition |

Reactions of COCC(=O)N=[N+]=[N-].O=CO

| product | reaction energy (kJ/mol) | barrier (kJ/mol) | kind |
|---|---|---|---|
| COCC(=O)N1N=NOC1O | 73 | 138 | [3+2] cycloaddition |
| COCC(=O)N1N=NC(O)O1 | 156 | 227 | [3+2] cycloaddition |
| COCC(=O)N(C=O)/N=N\O | 129 | 233 |  |

Reactions of C#[N+][O-].[N-]=[N+]=NC(=O)CCl

| product | reaction energy (kJ/mol) | barrier (kJ/mol) | kind |
|---|---|---|---|
| [N-]=[N+]=NC1(CCl)OC=NO1 | -118 | 74 | [3+2] cycloaddition |
| [N-]=[N+]=NC1(CCl)C=NOO1 | 104 | 124 | [3+2] cycloaddition |
| O=C(CCl)N1N=[N+]=CN1[O-] | -69 | 128 | [3+2] cycloaddition |
| C#N.[N-]=[N+]=NC(=O)C[Cl+][O-] | 146 | 256 | substitution at oxygen |

Reactions of [N-]=[N+]=NC(=O)CC1CCC1.c1ccoc1

| product | reaction energy (kJ/mol) | barrier (kJ/mol) | kind |
|---|---|---|---|
| O=C(CC1CCC1)N1N=N[C@@H]2OC=C[C@@H]21 | -55 | 124 | [3+2] cycloaddition |